Calculated relative energies of isomers, kcal/mol (electronic energies, gas phase; best shapes found; ±0.4 kcal/mol)

| isomer | energy |
|---|---|
| OCc1cn[nH]n1 | 0.0 |
| OCc1cnn[nH]1 | 3.8 |
| OCC1C=NN=N1 | 27.5 |

---

| isomer | energy |
|---|---|
| SC1=CC=CC1 | 0.0 |
| C1=C[C@@H]2S[C@@H]2C1 | 1.9 |
| SC1C=CC=C1 | 2.7 |

---

| isomer | energy |
|---|---|
| C=COP1SS1 | 0.0 |
| O=CCP1SS1 | 0.8 |
| O/C=C/P1SS1 | 4.0 |
| O/C=C\P1SS1 | 5.7 |
| C=PSSC=O | 15.4 |
| O=C/C=P/SS | 16.9 |
| C=COSP=S | 23.2 |

---

| isomer | energy |
|---|---|
| BNCCC#N | 0.0 |
| BNC(C)C#N | 1.8 |
| [BH3-][NH+]1CC1C#N | 51.8 |